Easiest reactions found, calculated (gas phase, electronic energies; products apart; closed-shell steps only; ±0.02 eV)

reaction, barrier, reaction energy (eV)
C/C(N)=C/[SiH](C)C#N>>CC(=N)C[SiH](C)C#N  2.57  -0.01
C/C(N)=C/[SiH](C)C#N>>C.CC(=N)/C=[SiH]/C#N  2.86  2.29
C/C(N)=C/[SiH](C)C#N>>C=C([NH3+])[CH-][SiH](C)C#N  3.39  2.23